Calculated reactions (electronic energies, gas phase; relative to separate molecules; closed-shell steps only; ±2 kJ/mol)

CC(Cl)CC(=[O:1])[OH:2].[CH:3]#[N:4] → CC(Cl)CC([O:1][CH:3]=[NH:4])=[O:2] (addition): broken O2-H5; formed O1-C3, H5-N4; reaction energy -13 kJ/mol, barrier 97 kJ/mol

CC(Cl)[CH2:1]C(O)=[O:2].[CH:3]#[N:4] → CC(Cl)/[CH:1]=C(/O)[O:2][CH:3]=[NH:4] (addition): broken C1-H5; formed O2-C3, H5-N4; reaction energy 85 kJ/mol, barrier 195 kJ/mol

O[C:2](CC(Cl)[CH3:1])=[O:3].[CH:4]#[N:5] → O[C:2]1([OH:3])CC(Cl)[CH2:1][CH:4]=[N:5]1 (two become one): broken C1-H6; formed C1-C4, C2-N5, O3-H6; reaction energy -19 kJ/mol, barrier 335 kJ/mol

BrC[CH2:1][Cl:2].[CH:3]#[N:4] → BrC[CH2:1]/[N:4]=[CH:3]\[Cl:2] (two become one): broken C1-Cl2; formed C1-N4, Cl2-C3; reaction energy -28 kJ/mol, barrier 307 kJ/mol

Cl[CH2:1]CBr.[CH:2]#[N:3] → Cl[CH:1](CBr)[CH:2]=[NH:3] (addition): broken C1-H4; formed C1-C2, H4-N3; reaction energy -28 kJ/mol, barrier 389 kJ/mol

ClC[CH2:1]Br.[CH:2]#[N:3] → ClC[CH:1](Br)[CH:2]=[NH:3] (addition): broken C1-H4; formed C1-C2, H4-N3; reaction energy -29 kJ/mol, barrier 392 kJ/mol

CC(Cl)[CH2:1]C=[CH2:2].[CH:3]#[N:4] → CC(Cl)/[CH:1]=C/[CH2:2][CH:3]=[NH:4] (addition): broken C1-H5; formed C2-C3, H5-N4; reaction energy -37 kJ/mol, barrier 145 kJ/mol

CC(Cl)[CH2:1]C=[CH2:2].[CH:3]#[N:4] → CC(Cl)/[CH:1]=C\[CH2:2][CH:3]=[NH:4] (addition): broken C1-H5; formed C2-C3, H5-N4; reaction energy -35 kJ/mol, barrier 145 kJ/mol

ClC(C[CH:2]=[CH2:3])[CH3:1].[CH:4]#[N:5] → ClC1C[CH2:2][CH2:3][N:5]=[CH:4][CH2:1]1 (two become one): broken C1-H6; formed C1-C4, C2-H6, C3-N5; reaction energy -88 kJ/mol, barrier 329 kJ/mol

C=C[CH2:1]C(C)Cl.[CH:2]#[N:3] → C=C[C@H:1]([C@H](C)Cl)[CH:2]=[NH:3] (addition): broken C1-H4; formed C1-C2, H4-N3; reaction energy -32 kJ/mol, barrier 374 kJ/mol

C[CH:1](Cl)[CH2:2]C=[CH2:3].[CH:4]#[N:5] → C[CH:1](Cl)/[CH:4]=[N:5]\[CH2:3]C=[CH2:2] (two become one): broken C1-C2; formed C1-C4, C3-N5; reaction energy 6 kJ/mol, barrier 382 kJ/mol